Lowest calculated barriers found (electronic energies, gas phase; reactants and products apart; closed-shell steps only; from a machine-learned potential)

Reactant: CCC1(C)CC1(O)O
Product: CCC1(C)CC1=O.O
Reaction energy: +82 ± 1 kJ/mol
Barrier: 215 ± 2 kJ/mol

Reactant: CCC1(C)CC1(O)O
Product: CCC(C)(C)C(=O)O
Reaction energy: -153 ± 1 kJ/mol
Barrier: 232 ± 1 kJ/mol

Reactant: CCC1(C)CC1(O)O
Product: C=C(CC)C(C)(O)O
Reaction energy: -44 ± 1 kJ/mol
Barrier: 302 ± 1 kJ/mol

Reactant: BC(C)(C)C(C)O
Product: [BH3-]C(C)(C)C(C)=[OH+]
Reaction energy: +42 ± 2 kJ/mol
Barrier: 59 ± 2 kJ/mol

Reactant: BC(C)(C)C(C)O
Product: BC(C)(C)C=C.O
Reaction energy: +61 ± 2 kJ/mol
Barrier: 293 ± 2 kJ/mol

Reactant: BC(C)(C)C(C)O
Product: BCC(O)C(C)C
Reaction energy: -5 ± 2 kJ/mol
Barrier: 294 ± 2 kJ/mol

Reactant: BC(C)(C)C(C)O
Product: BC(C)(C)C(C)=O.[H][H]
Reaction energy: +83 ± 2 kJ/mol
Barrier: 360 ± 2 kJ/mol

Reactant: FC12CN1S2.N=C1CBC1
Product: C=N/C(F)=[S+]/[BH-]1CC(=N)C1
Reaction energy: -224 ± 3 kJ/mol
Barrier: 102 ± 9 kJ/mol

Reactant: C[C@@H]1C[C@](C)(Br)C1=O
Product: Br.C=C1CC(C)C1=O
Reaction energy: +93 ± 2 kJ/mol
Barrier: 231 ± 2 kJ/mol

Reactant: C[C@@H]1C[C@](C)(Br)C1=O
Product: Br.CC1=CC(C)C1=O
Reaction energy: +83 ± 2 kJ/mol
Barrier: 239 ± 2 kJ/mol

Reactant: C[C@@H]1C[C@](C)(Br)C1=O
Product: C=C(Br)C(=O)C(C)C
Reaction energy: +5 ± 2 kJ/mol
Barrier: 286 ± 9 kJ/mol

Reactant: C[C@@H]1C[C@](C)(Br)C1=O
Product: C[C@@H]1C(=O)[C@H](C)[C@@H]1Br
Reaction energy: +4 ± 2 kJ/mol
Barrier: 307 ± 2 kJ/mol

Reactant: C[C@@H]1C[C@](C)(Br)C1=O
Product: C[C@]1(Br)C[C@]1(C)C=O
Reaction energy: +36 ± 2 kJ/mol
Barrier: 312 ± 2 kJ/mol

Reactant: C[C@@H]1C[C@](C)(Br)C1=O
Product: C=CCC(C)(Br)C=O
Reaction energy: +19 ± 2 kJ/mol
Barrier: 314 ± 2 kJ/mol

Reactant: C[C@@H]1C[C@](C)(Br)C1=O
Product: CC1=C(O)C(C)(Br)C1
Reaction energy: +40 ± 2 kJ/mol
Barrier: 329 ± 2 kJ/mol

Reactant: C/C(N)=C(\S)Br
Product: C[C@@]1(N)S[C@@H]1Br
Reaction energy: +7 ± 2 kJ/mol
Barrier: 171 ± 2 kJ/mol

Reactant: C/C(N)=C(\S)Br
Product: Br.CC(N)=C=S
Reaction energy: +117 ± 2 kJ/mol
Barrier: 194 ± 2 kJ/mol

Reactant: C/C(N)=C(\S)Br
Product: C=C(N)C(=S)Br.[H][H]
Reaction energy: +139 ± 2 kJ/mol
Barrier: 241 ± 2 kJ/mol

Reactant: C/C(N)=C(\S)Br
Product: CC(N)C(=S)Br
Reaction energy: +9 ± 2 kJ/mol
Barrier: 256 ± 2 kJ/mol

Reactant: C/C(N)=C(\S)Br
Product: Br.CC(S)=C=N
Reaction energy: +120 ± 2 kJ/mol
Barrier: 335 ± 2 kJ/mol

Reactant: C[C@@H]1C[C@@]1(F)CN
Product: CC1C/C1=C\N.F
Reaction energy: +82 ± 2 kJ/mol
Barrier: 290 ± 2 kJ/mol

Reactant: C[C@@H]1C[C@@]1(F)CN
Product: C=CC(C)(F)CN
Reaction energy: -41 ± 2 kJ/mol
Barrier: 308 ± 2 kJ/mol

Reactant: C[C@@H]1C[C@@]1(F)CN
Product: C=C(F)CC(C)N
Reaction energy: -38 ± 2 kJ/mol
Barrier: 311 ± 2 kJ/mol

Reactant: C[C@@H]1C[C@@]1(F)CN
Product: CC1C=C1CN.F
Reaction energy: +157 ± 2 kJ/mol
Barrier: 326 ± 2 kJ/mol

Reactant: CNC1=C(C)NC(C)C1
Product: CN[C@@]1(C(C)=N)C[C@H]1C
Reaction energy: +62 ± 3 kJ/mol
Barrier: 281 ± 9 kJ/mol

Reactant: CNC1=C(C)NC(C)C1
Product: C=CC/C(NC)=C(/C)N
Reaction energy: +63 ± 3 kJ/mol
Barrier: 287 ± 3 kJ/mol

Reactant: CNC1=C(C)NC(C)C1
Product: C=C(NC)[C-](C)/[NH+]=C/C
Reaction energy: +150 ± 3 kJ/mol
Barrier: 288 ± 9 kJ/mol

Reactant: CNC1=C(C)NC(C)C1
Product: CNC1=C(C)[NH2+]C(C)[CH-]1
Reaction energy: +194 ± 3 kJ/mol
Barrier: 291 ± 3 kJ/mol

Reactant: CNC1=C(C)NC(C)C1
Product: C=CCC(NC)C(C)=N
Reaction energy: +58 ± 3 kJ/mol
Barrier: 295 ± 3 kJ/mol

Reactant: CNC1=C(C)NC(C)C1
Product: C.CNC1=C(C)N=CC1
Reaction energy: +47 ± 3 kJ/mol
Barrier: 345 ± 9 kJ/mol

Reactant: CC1(C)OCC/C1=C\F
Product: C=C(C)/C(=C/F)CCO
Reaction energy: +42 ± 3 kJ/mol
Barrier: 280 ± 3 kJ/mol

Reactant: CC1(C)OCC/C1=C\F
Product: CC(C)=C(CF)CC=O
Reaction energy: +8 ± 3 kJ/mol
Barrier: 327 ± 3 kJ/mol

Reactant: CC1(C)OCC/C1=C\F
Product: C=C/C(=C\F)C(C)(C)O
Reaction energy: +39 ± 3 kJ/mol
Barrier: 338 ± 3 kJ/mol